Loss of carbon dioxide, calculated barrier and reaction energy (gas phase, electronic energies; products apart; closed-shell steps only; machine-learned potential)

(barrier, reaction energy; kcal/mol)
Cc1noc(=O)c(=O)s1>>CC1=NC(=O)S1.O=C=O  46.4 ± 2.1  -47.2 ± 0.6
C=CCOC/C=C/CC(=O)O>>C=CCOC/C=C/C.O=C=O  76.8 ± 0.5  -5.9 ± 0.4
C=C[C@H](OC/C=C/[C@@H]1CO1)C(=O)O>>C=CCOC/C=C/C1CO1.O=C=O  73.1 ± 0.5  -6.5 ± 0.5
C[BH2-]OC(=[OH+])CC(=O)O>>C[BH2-]OC(C)=[OH+].O=C=O  71.2 ± 0.6  -11.2 ± 0.6
C=CC(OC/C=C\C(=O)O)OC(F)(F)F>>C=CCOC(C=C)OC(F)(F)F.O=C=O  74.6 ± 1.1  -4.6 ± 1.1
C=CC(OC/C=C/O)C(=O)O>>C/C=C/OC/C=C/O.O=C=O  44.5 ± 0.4  -12.1 ± 0.4
COC(=O)OS>>COS.O=C=O  53.6 ± 0.5  -5.9 ± 0.4
C=CC(CC(=O)O)OC/C=C/C#N>>C=CC(C)OC/C=C/C#N.O=C=O  77.2 ± 0.9  -3.8 ± 0.9
C=CCOC(C=C)C(=O)O>>C=CCO/C=C/C.O=C=O  43.0 ± 0.4  -11.8 ± 0.4
C=CCOC(C=C)CC(=O)O>>C=CCOC(C)C=C.O=C=O  80.8 ± 0.5  -4.8 ± 0.5